Hydrogen shift, carried by another molecule, calculated (electronic energies, gas phase; relative to the pair in contact; products in contact; ±0.5 kcal/mol)

(reaction energy, barrier; kcal/mol)
N#CC[N+](=O)[O-].[Br-] → N#C[CH-][N+](=O)O.[Br-]: -3, 21
CSCC#N.[Cl-] → CSC=C=N.[Cl-]: 22, 37
N#CCC(F)(F)F.[Cl-] → N=C=CC(F)(F)F.[Cl-]: 18, 30
C=C(C)CC#N.[Br-] → C=C(C)C=C=N.[Br-]: 23, 44
N#CC[N+](=O)[O-].[Br-] → N=C=C[N+](=O)[O-].[Br-]: 13, 22
CC(C)CC#N.[Cl-] → CC(C)C=C=N.[Cl-]: 27, 50